Computed reactions and barriers (gas phase, no zero-point energy; relative to separate molecules; products apart, ions in contact; closed-shell steps only)

CCC[C@@](C)(OC)[C@H:1](C)[CH2:2][OH:3]>>CCCC(C)(OC)[C:1](C)=[CH2:2].[OH2:3]
broken C1-H4, C2-O3; formed O3-H4
ΔE = +8.0 ± 0.4 kcal/mol, activation energy 70.7 ± 0.4 kcal/mol

CCC[C@@:1](C)([C@@H](C)CO)[O:2][CH3:3]>>CCC[C@@H:1](C)[C@@H](C)CO.[O:2]=[CH2:3]
broken C1-O2, C3-H4; formed C1-H4
ΔE = +11.0 ± 0.4 kcal/mol, activation energy 86.7 ± 2.0 kcal/mol

CCC[C@](C)(OC)[C@@H:1](C)[CH2:2][OH:3]>>CCCC(C)(OC)[CH2:1]C.[CH2:2]=[O:3]
broken C1-C2, O3-H4; formed C1-H4
ΔE = +17.4 ± 0.4 kcal/mol, activation energy 92.0 ± 0.5 kcal/mol

CCC[C@:1](OC)([CH3:2])[C@H:3](C)CO>>CCC[C:1](OC)=[CH2:2].C[CH2:3]CO
broken C1-C3, C2-H4; formed C3-H4
ΔE = +16.9 ± 0.4 kcal/mol, activation energy 107.1 ± 0.5 kcal/mol

---

O=C(F)/C=C/[CH:1]([OH:2])[Br:3]>>O=C(F)/C=C/[CH:1]=[O:2].[BrH:3]
broken C1-Br3, O2-H4; formed Br3-H4
ΔE = +12.1 ± 0.6 kcal/mol, activation energy 31.1 ± 0.6 kcal/mol

O=C(F)/C=[CH:2]/[CH:1](O)[Br:3]>>O=C(F)C=[C:2]=[CH:1]O.[BrH:3]
broken C1-Br3, C2-H4; formed Br3-H4
ΔE = +34.9 ± 0.6 kcal/mol, activation energy 53.2 ± 0.6 kcal/mol

O=[C:2](/[CH:1]=C/C(O)Br)[F:3]>>O=[C:2]=[C:1]=CC(O)Br.[FH:3]
broken C1-H4, C2-F3; formed F3-H4
ΔE = +43.7 ± 0.6 kcal/mol, activation energy 66.4 ± 0.6 kcal/mol

O=C(F)/[CH:3]=[CH:2]/C(Br)[OH:1]>>O=C(F)[CH2:3][C@@H:2]1[C@@H](Br)[O:1]1
broken O1-H4; formed O1-C2, C3-H4
ΔE = +15.4 ± 0.6 kcal/mol, activation energy 73.0 ± 0.6 kcal/mol

---

C/N=C(/C)[CH:1]=[S:2].C[C@@H]1[C@@H](Cl)[C@H]1[SH:3]>>C/N=C(/C)[CH2:1][S:2][S:3][C@H]1[C@H](C)[C@H]1Cl
broken S3-H4; formed C1-H4, S2-S3
ΔE = -30.1 ± 0.8 kcal/mol, activation energy 37.8 ± 0.9 kcal/mol

C/[N:1]=[C:2](/C)C=S.C[C@@H]1[C@@H](Cl)[C@H]1[SH:3]>>C[C@@H]1[C@@H](Cl)[C@H]1[S:3][N:1](C)[C@H:2](C)C=S
broken S3-H4; formed N1-S3, C2-H4
ΔE = -7.4 ± 0.8 kcal/mol, activation energy 75.5 ± 2.2 kcal/mol

---

COCC([OH:1])/[CH:2]=C/C(OC(F)(F)F)=[O:3]>>COC[C@H]1[O:1][C@@H:2]1/C=C(/OC(F)(F)F)[OH:3]
broken O1-H4; formed O1-C2, O3-H4
ΔE = +32.2 ± 1.0 kcal/mol, activation energy 62.3 ± 1.0 kcal/mol

COCC(O)/C=[CH:1]/C(OC(F)(F)F)=[O:2]>>COCC(O)C=[C:1]=C(OC(F)(F)F)[OH:2]
broken C1-H3; formed O2-H3
ΔE = +43.3 ± 1.0 kcal/mol, activation energy 81.9 ± 1.0 kcal/mol

CO[CH2:3][CH:1](/C=C/C(=O)OC(F)(F)F)[OH:2]>>CO[CH3:3].O=C(/C=C/[CH:1]=[O:2])OC(F)(F)F
broken C1-C3, O2-H4; formed C3-H4
ΔE = +19.6 ± 1.0 kcal/mol, activation energy 95.0 ± 1.0 kcal/mol

COC[CH:1]([OH:2])/[CH:3]=C/C(=O)OC(F)(F)F>>COC[CH:1]=[O:2].O=C(C=[CH2:3])OC(F)(F)F
broken C1-C3, O2-H4; formed C3-H4
ΔE = +20.9 ± 1.0 kcal/mol, activation energy 100.9 ± 1.0 kcal/mol

---

C/C([O:1][CH2:2][SH:3])=[C:4](\C#N)CC#N>>CC(=[O:1])[CH:4](C#N)CC#N.[CH2:2]=[S:3]
broken O1-C2, S3-H5; formed C4-H5
ΔE = +11.7 ± 0.8 kcal/mol, activation energy 36.2 ± 0.8 kcal/mol

C/C(=C(\C#N)CC#N)[O:1][CH2:2][SH:3]>>C/C(=C(\C#N)CC#N)[OH:1].[CH2:2]=[S:3]
broken O1-C2, S3-H4; formed O1-H4
ΔE = +15.5 ± 0.8 kcal/mol, activation energy 49.9 ± 0.8 kcal/mol

---

CC(C)(C)[C@H]1O[C@@H:1](N)[N:2]1[CH2:3][Cl:4]>>CC(C)(C)C(O[CH:1]=[NH2+])[N:2]=[CH2:3].[Cl-:4]
broken C1-N2, C3-Cl4
ΔE = +14.4 ± 0.8 kcal/mol, activation energy 28.4 ± 0.8 kcal/mol

CC(C)(C)[C@H:1]1[O:2][C@@H:3](N)[N:4]1CCl>>CC(C)(C)[CH:1]=[O:2].N/[CH:3]=[N:4]/CCl
broken C1-N4, O2-C3
ΔE = +3.4 ± 0.8 kcal/mol, activation energy 37.9 ± 0.8 kcal/mol

CC(C)(C)[C@H:1]1[O:2][C@@H:3](N)[N:4]1CCl>>CC(C)(C)/[CH:1]=[N:4]/CCl.N[CH:3]=[O:2]
broken C1-O2, C3-N4
ΔE = -1.6 ± 0.8 kcal/mol, activation energy 41.0 ± 0.8 kcal/mol